[3+2] cycloaddition, calculated barrier and reaction energy (gas phase, no zero-point energy; relative to the pair in contact; from a machine-learned potential, ±0.8 kcal/mol)

(barrier, reaction energy; kcal/mol)
CN(C)/C=C/CO.[N-]=[N+]=[N-] → CN(C)[C@@H]1[N-]N=N[C@H]1CO: 34.2, +1.4
CC/C=C/N(C)C.[N-]=[N+]=[N-] → CC[C@@H]1[N-]N=N[C@H]1N(C)C: 34.7, -0.8
C=CN(C)C.[N-]=[N+]=[N-] → CN(C)C1CN=N[N-]1: 35.6, +4.0
O=C=COc1ccccc1.[N-]=[N+]=[N-] → O=C=COC1=CC=C[C@@H]2N=N[N-][C@H]12: 42.4, +32.1